[3,3] sigmatropic shift, calculated barrier and reaction energy (gas phase, electronic energies; closed-shell steps only; from a machine-learned potential, ±0.6 kcal/mol)

(barrier, reaction energy; kcal/mol)
CC#CSC/C=C/C(C)CC → C=C[C@@H](C(C)=C=S)[C@H](C)CC: 29.3, -10.5
CC#CSC/C=C/C(C)CC → C=C[C@@H](C(C)=C=S)[C@@H](C)CC: 23.2, -10.0
CC1(SC#N)CC=C1F → CC1=C(F)C(N=C=S)C1: 27.5, -5.1
C=C=C(CN)N=C=CC → CC(C#N)CC#CCN: 24.0, -31.4
C#CC1CCC(=O)N1 → N=C1CCC=C=CO1: 67.2, +31.2
C=C=C1CSC(=O)C1 → C=C1OCC#CCS1: 87.4, +52.8